Calculated relative energies of isomers, kJ/mol (gas phase, no zero-point energy; best shapes found; machine-learned potential, ±3 kJ/mol)

CCCNC1(C=O)CC1 < CCCNC(=C=O)CC < CCC1=[NH+]C[C@@H](C)[C@H]1[O-]
0, 9, 70